Loss of ethane, calculated (gas phase, no zero-point energy; products apart; closed-shell steps only; from a machine-learned potential, ±0.6 kcal/mol)

(barrier, reaction energy; kcal/mol)
C=C(CC)/N=C\CC → C=C=N/C=C\C.CC: 86.3, +28.1
CCC/C(=C\N)C(C)F → C=C(C=N)C(C)F.CC: 73.0, +18.5
CCC(O)(Cl)CCCN → CC.NCCCC(=O)Cl: 95.2, +12.4
CCC1(F)COCN1 → CC.FC1=NCOC1: 103.7, +18.5
CC[C@H](N)[C@](C)(O)CC → CC.CC/C(N)=C(/C)O: 116.0, +19.9